Calculated reactions, lowest barriers found (gas phase, electronic energies; products apart; closed-shell steps only; from a machine-learned potential)

Reactant: CS(=O)(=O)/C(=C/S)C1CC1
Product: CC/C=C(/C=S)S(C)(=O)=O
Barrier: 35.6 ± 0.7 kcal/mol
Reaction energy: -4.9 ± 0.7 kcal/mol

Reactant: CS(=O)(=O)/C(=C/S)C1CC1
Product: CS(=O)(O)=C(C=S)C1CC1
Barrier: 61.7 ± 0.7 kcal/mol
Reaction energy: 33.7 ± 0.7 kcal/mol

Reactant: CS(=O)(=O)/C(=C/S)C1CC1
Product: C=S(=O)(O)/C(=C/S)C1CC1
Barrier: 62.7 ± 0.7 kcal/mol
Reaction energy: 47.5 ± 0.7 kcal/mol

Reactant: OC/C(=C\c1cccs1)C1CC1
Product: C1=CSC2(C=C(C3CC3)CO2)C1
Barrier: 61.7 ± 0.8 kcal/mol
Reaction energy: 6.7 ± 0.9 kcal/mol

Reactant: OC/C(=C\c1cccs1)C1CC1
Product: c1csc(CC2(C3CC3)CO2)c1
Barrier: 67.4 ± 0.9 kcal/mol
Reaction energy: 8.5 ± 0.8 kcal/mol

Reactant: OC/C(=C\c1cccs1)C1CC1
Product: C1=C[C@@H]2OCC(C3CC3)=C[C@H]2S1
Barrier: 73.9 ± 0.9 kcal/mol
Reaction energy: 13.6 ± 0.8 kcal/mol

Reactant: OC/C(=C\c1cccs1)C1CC1
Product: C(=C\C1CC1)/c1cccs1.C=O
Barrier: 74.7 ± 2.2 kcal/mol
Reaction energy: 18.0 ± 0.8 kcal/mol

Reactant: C=NC1(C)[BH2-][SH+]C1CN
Product: C=[NH+][C@@]1(C)[BH2-]S[C@H]1CN
Barrier: 8.7 ± 0.6 kcal/mol
Reaction energy: -4.3 ± 0.6 kcal/mol

Reactant: C=NC1(C)[BH2-][SH+]C1CN
Product: C/N=C(/C)[BH2-][SH+]/C=C\N
Barrier: 53.0 ± 0.6 kcal/mol
Reaction energy: 3.0 ± 0.6 kcal/mol

Reactant: C=NC1(C)[BH2-][SH+]C1CN
Product: C=NC1(C)[BH2-][SH+]C1=C.N
Barrier: 67.0 ± 0.6 kcal/mol
Reaction energy: 19.0 ± 0.6 kcal/mol